[1,3] shift of a group, calculated reaction energy and barrier (gas phase, electronic energies; closed-shell steps only; from a machine-learned potential)

reaction energy, barrier in eV
- C=C(CF)SC(=N)O → N=C(O)CC(=S)CF: -0.18 ± 0.02, 2.79 ± 0.03
- Nc1n[nH]cc1O → N=CC1(O)N=C1N: +1.27 ± 0.02, 2.86 ± 0.09
- C#CC(N)[CH-]C#N → N#C/C=C\[C-]=C/N: -0.58 ± 0.02, 2.50 ± 0.02
- [NH3+]Cc1cccs1 → [NH3+]CC1=CC1C=S: +2.72 ± 0.02, 4.12 ± 0.09
- CC1=C2O[C@H](C)[C@@H]1CC2=O → C[C@@H]1[C@@H]2CC(=O)C(=O)[C@@]21C: -3.57 ± 0.09, 0.80 ± 0.09
- CC/N=C(/F)C(=S)NSC → CC/N=C(/F)C(=N)SSC: -0.37 ± 0.03, 1.90 ± 0.03
- C=CC1=C(C)NCC1C → C=C[C@]1(C(C)=N)C[C@@H]1C: +0.89 ± 0.03, 3.27 ± 0.09
- CNC1CC=C(O)O1 → CN[C@H]1C[C@@H]1C(=O)O: -0.33 ± 0.02, 1.34 ± 0.02
- CC/C(P)=C(/C)OC=O → CCC(P)(C=O)C(C)=O: -0.13 ± 0.03, 2.23 ± 0.03